Loss of methane, calculated barrier and reaction energy (gas phase, no zero-point energy; products apart; closed-shell steps only)

barrier, reaction energy in kJ/mol
- CC[C@H](C)[C@H](N)C[C@@H](C)S → C.CC[C@H](C)[C@H](N)CC=S: 375 ± 9, 81 ± 3
- CC/C=C(/CF)C(C)S → C.C/C=C\C(=C\S)CF: 335 ± 9, 86 ± 3
- CC[C@H](C(C)=O)[C@@H](S)C=N → C.CC[C@@H]1C(=O)N=C[C@@H]1S: 361 ± 3, 1 ± 3
- C/C(CO)=N/C(C)(O)P → C.C/C(CO)=N/C(=O)P: 379 ± 3, 2 ± 3
- CN/C=N/C(C)(C)CCCO → C.CNC#[N+][C-](C)CCCO: 370 ± 3, 195 ± 3
- C[C@]1(N)N([SiH3])CO[C@@]1(F)Br → C.N=C1N([SiH3])COC1(F)Br: 417 ± 3, 43 ± 3
- CC/C=C(/CF)C(C)S → C.C=C/C(CF)=C(/C)S: 346 ± 3, 70 ± 3
- C[SiH](C)CO → C.C[SiH]1CO1: 278 ± 2, 62 ± 2
- CC1=NC[Si@H](C)[C@]1(C)N(C)S → C.CC1=C(N(C)S)[SiH](C)C=N1: 306 ± 3, 74 ± 3
- CCOC(N)(CC)CNC → C.CCOC1(N)CN(C)C1: 461 ± 9, 115 ± 3